Calculated reactions (gas phase, no zero-point energy; relative to separate molecules; ±0.8 kcal/mol)

BCC(C)OC
  CC1CBCO1.[H][H]   barrier 25.4 kcal/mol  (loss of hydrogen)
  B/C=C/C.CO   barrier 47.1 kcal/mol  (loss of methanol)
C/N=C(/C)C=O.N[SiH2]NCO
  CN/C(C)=C\O.N[SiH2]NC=O   barrier 34.6 kcal/mol
  C/N=C(/C)C(O)N(CO)[SiH2]N   barrier 36.4 kcal/mol  (addition)
  C/N=C(/C)C(O)OCN[SiH2]N   barrier 36.5 kcal/mol  (addition)